Isomers by computed energy, kcal/mol (gas phase, electronic energies; best shapes found; from a machine-learned potential, ±0.4 kcal/mol)

C=C=CC1=CC(CO)OC1 ≈ C=C=CC(=C)C(C=O)CO < C#C/C=C1/COC(CO)C1 < C=C=C/C(=C/C=C/O)CO < C=C1C=C2CO[C@@H](CO)[C@@H]12 < CC1=CC12C=C(CO)OC2
0.0, 0.0, 2.2, 7.7, 11.5, 17.1